Lowest calculated barriers found (gas phase, no zero-point energy; reactants and products apart; closed-shell steps only)

Reactions of C=C=NC(=O)C(C)=S

| product | barrier (kcal/mol) | reaction energy (kcal/mol) | kind |
|---|---|---|---|
| CC(=C=O)SCC#N | 18.5 ± 0.6 | -16.3 ± 0.6 | [3,3] sigmatropic shift |
| C#C/N=C(\O)C(C)=S | 37.6 ± 0.6 | 11.8 ± 0.6 | [1,5] hydrogen shift |
| C=c1nc(O)c(=C)s1 | 47.1 ± 0.6 | -28.9 ± 0.6 |  |
| C=C1SC1=O.C=C=N | 55.4 ± 0.6 | 34.5 ± 0.6 |  |
| C=C=NC(=O)C(=C)S | 61.0 ± 0.6 | 1.8 ± 0.6 | [1,3] hydrogen shift |

Reactions of COP1NN=CCO1

| product | barrier (kcal/mol) | reaction energy (kcal/mol) | kind |
|---|---|---|---|
| C=CN=N.COP=O | 28.8 ± 0.6 | 24.3 ± 0.6 | retro-[4+2] cycloaddition |
| C1=NN=POC1.CO | 56.3 ± 0.6 | 42.1 ± 0.6 | loss of methanol |
| C1=NNPOC1.C=O | 63.5 ± 0.6 | 41.0 ± 0.6 | loss of formaldehyde |
| CC(COP=O)N=N | 69.4 ± 0.7 | -1.5 ± 0.6 |  |
| COPN/N=C\C=O | 84.3 ± 0.6 | 27.8 ± 0.6 |  |

Reactions of CCOC(C)=N.CNC=C(N)N

| product | barrier (kcal/mol) | reaction energy (kcal/mol) | kind |
|---|---|---|---|
| CCO[C@@](C)(N)[C@@H](NC)C(=N)N | 26.4 ± 0.8 | -13.4 ± 0.8 | addition |

Reactions of C=N[C@@H](C)[C@H]1CCN1

| product | barrier (kcal/mol) | reaction energy (kcal/mol) | kind |
|---|---|---|---|
| C=CC(C)N=C.C=N | 62.7 ± 2.1 | 16.9 ± 0.6 | retro-[2+2] cycloaddition |
| C1=NCC1.C=NCC | 104.3 ± 0.6 | 23.4 ± 0.6 |  |